Loss of propene, calculated reaction energy (gas phase, no zero-point energy; products apart; closed-shell steps only; ±2 kJ/mol)

(reaction energy; kJ/mol)
C=CC/C(S)=N/CO | C=CC.OCN=C=S | 29
C=C(OCC)OC(C)C | C=CC.CCOC(C)=O | -37
C=NC1(C(C)C)CN(C)O1 | C/N=C1\CN(C)O1.C=CC | 91
CC=C=C(CCC)NC | C=CC.CCC#CNC | 125
CC(C)C/N=N/N | C=CC.C=NNN | 162
CCCO/C=N/O | C=CC.O/C=N/O | 65
CCCOCNO | C=CC.OCNO | 54
CCCSC/C=N/C | C/N=C/CS.C=CC | 100
CC(C)NC(=O)N(C)C | C=CC.CN(C)C(N)=O | 87
CC(C)C#CBr | C#CBr.C=CC | 121